Lowest calculated barriers found (gas phase, electronic energies; products apart; ±2 kJ/mol)

{
 "reactant": "CC1=CCC=C1C#N",
 "reactions_kj_mol": [
  {
   "product": "CC1=C(C#N)CC=C1",
   "barrier": 117,
   "reaction_energy": -9,
   "type": "[1,5] hydrogen shift"
  },
  {
   "product": "CC1=C(C#N)C=CC1",
   "barrier": 124,
   "reaction_energy": -2,
   "type": "[1,5] hydrogen shift"
  },
  {
   "product": "N#CC1=C2CC2CC1",
   "barrier": 531,
   "reaction_energy": 211
  }
 ]
}

{
 "reactant": "C/C(=C/N)SC1=CC1",
 "reactions_kj_mol": [
  {
   "product": "CC1=C[NH2+]C2C[C-]2S1",
   "barrier": 139,
   "reaction_energy": 135,
   "type": "ring closure (ring of 6)"
  },
  {
   "product": "CC1(CN)SC12C=C2",
   "barrier": 233,
   "reaction_energy": 30
  },
  {
   "product": "C/C=C/N.S=C1C=C1",
   "barrier": 294,
   "reaction_energy": 75
  }
 ]
}